Loss of methanol, calculated (gas phase, no zero-point energy; products apart; closed-shell steps only; machine-learned potential, ±0.03 eV)

(barrier, reaction energy; eV)
- COC(S)/C(C)=C\C#N → C/C(C=S)=C/C#N.CO: 1.66, 0.60
- CNC#CN(C=N)OC → CN=C=C=NC=N.CO: 1.78, -0.57
- COC(O)SF → CO.O=CSF: 1.88, 0.37
- COC(O)(Cl)C#CCS → CO.O=C(Cl)C#CCS: 1.93, 0.31
- CNC(=C=C(C)C)N(O)OC → CNC(=C=C(C)C)N=O.CO: 2.09, -0.44
- CNOC(C)=C=COC → C#CC(=C)ONC.CO: 2.84, 0.78
- CCN(OC)C(C)S → C/C=N\C(C)S.CO: 2.84, -0.66
- CC[C@@H](OC)[C@H](N)CO → CC/C=C(/N)CO.CO: 3.06, 0.58
- CCC(/C=N/C)OC → CCC=C=NC.CO: 3.42, 1.05
- C=C(OC)/C(F)=C/C → C#C/C(F)=C/C.CO: 3.60, 1.61